Calculated reactions and barriers (gas phase, electronic energies; relative to separate molecules; products apart, ions in contact; closed-shell steps only; machine-learned potential)

CC(C)(C)CC(=[S:1])[O:2][CH2:3]CF>>CC(C)(C)CC([S:1][CH2:3]CF)=[O:2]
broken O2–C3; formed S1–C3
Ea = 49 ± 1 kcal/mol, ΔE = -14 ± 1 kcal/mol

CC(C)(C)CC(=[S:1])[O:2][CH2:3][CH2:4]F>>CC(C)(C)CC([SH:1])=[O:2].F[CH:4]=[CH2:3]
broken O2–C3, C4–H5; formed S1–H5
Ea = 51 ± 1 kcal/mol, ΔE = +12 ± 1 kcal/mol

C[C:3](C)([CH2:1]C(OCCF)=[S:2])[CH3:4]>>C[C:3](C)=[CH2:4].FCCOC(=[CH2:1])[SH:2]
broken C1–C3, C4–H5; formed S2–H5
Ea = 59 ± 1 kcal/mol, ΔE = +41 ± 1 kcal/mol

CC(C)(C)CC(=S)O[CH2:1][CH2:2][F:3]>>CC(C)(C)CC(=S)O[CH:1]=[CH2:2].[FH:3]
broken C1–H4, C2–F3; formed F3–H4
Ea = 75 ± 1 kcal/mol, ΔE = +13 ± 1 kcal/mol

CC(C)(C)C[C:1](=[S:2])[O:3][CH2:4]CF>>CC(C)(C)C[C:1][SH:2].FC[CH:4]=[O:3]
broken C1–O3, C4–H5; formed S2–H5
Ea = 85 ± 1 kcal/mol, ΔE = +71 ± 1 kcal/mol

---

C=[C:1]=[C:2](CC)C1(C)C[PH:3]1>>C=[CH:1][C@:2]1(CC)[C@@]2(C)C[P:3]21
broken P3–H4; formed C1–H4, C2–P3
Ea = 39 ± 2 kcal/mol, ΔE = -13 ± 1 kcal/mol

CCC(=C=[CH2:1])[C:2]1(C)C[PH:3]1>>CC/C(C#[CH:1])=[C:2](\C)C[PH2:3]
broken C1–H4, C2–P3; formed P3–H4
Ea = 40 ± 1 kcal/mol, ΔE = +1 ± 1 kcal/mol

C=[C:1]=C(CC)[C:2]1(C)[CH2:3][PH:4]1>>C=[CH:1]/C(CC)=[C:2](/C)[CH:3]=[PH:4]
broken C2–P4, C3–H5; formed C1–H5
Ea = 46 ± 2 kcal/mol, ΔE = -14 ± 1 kcal/mol

C=C=C(CC)[C:1]1(C)[CH2:2][PH:3]1>>C=C=C(CC)/[C:1](C)=[CH:2]\[PH2:3]
broken C1–P3, C2–H4; formed P3–H4
Ea = 50 ± 2 kcal/mol, ΔE = +2 ± 1 kcal/mol

C=C=C(CC)[C:1]1([CH3:2])C[PH:3]1>>C=C=C(CC)[C:1](C[PH2:3])=[CH2:2]
broken C1–P3, C2–H4; formed P3–H4
Ea = 55 ± 2 kcal/mol, ΔE = +1 ± 1 kcal/mol

---

OCC(=[S:1])[O:2][CH2:3]C#[CH:4]>>OCC([S:1][CH:4]=C=[CH2:3])=[O:2]
broken O2–C3; formed S1–C4
Ea = 35 ± 1 kcal/mol, ΔE = -14 ± 1 kcal/mol

C#CCO[C:1](C[OH:3])=[S:2]>>C#CCO[C:1]1([SH:2])C[O:3]1
broken O3–H4; formed C1–O3, S2–H4
Ea = 57 ± 1 kcal/mol, ΔE = +26 ± 1 kcal/mol

S=C(C[OH:1])OC[C:2]#[CH:3]>>S=C1C[O:1][CH:3]=[CH:2]CO1
broken O1–H4; formed O1–C3, C2–H4
Ea = 89 ± 1 kcal/mol, ΔE = -18 ± 1 kcal/mol

---

S=[C:2]([CH2:1]c1ccc(Cl)cc1)[O:3][CH2:4][Cl:5]>>S=[C:2]=[CH:1]c1ccc(Cl)cc1.[ClH:5].[O:3]=[CH2:4]
broken C1–H6, C2–O3, C4–Cl5; formed Cl5–H6
Ea = 60 ± 1 kcal/mol, ΔE = +41 ± 1 kcal/mol

ClCOC([CH2:1]c1ccc(Cl)cc1)=[S:2]>>ClCO/C(=[CH:1]\c1ccc(Cl)cc1)[SH:2]
broken C1–H3; formed S2–H3
Ea = 62 ± 1 kcal/mol, ΔE = +14 ± 1 kcal/mol

S=[C:2]([CH2:1]c1ccc(Cl)cc1)[O:3]CCl>>ClC[OH:3].S=[C:2]=[CH:1]c1ccc(Cl)cc1
broken C1–H4, C2–O3; formed O3–H4
Ea = 72 ± 1 kcal/mol, ΔE = +26 ± 1 kcal/mol

ClCO[C:1](Cc1c[cH:4]c(Cl)c[cH:3]1)=[S:2]>>ClCO[C@:1]12CC3=C[C@H:4](C(Cl)=C[C@H:3]31)[S:2]2
formed C1–C3, S2–C4
Ea = 77 ± 1 kcal/mol, ΔE = +68 ± 1 kcal/mol

S=C(OCCl)[CH2:1]c1ccc(Cl)c[cH:2]1>>S=C(OCCl)/[CH:1]=C1/C=CC(Cl)=C[CH2:2]1
broken C1–H3; formed C2–H3
Ea = 90 ± 1 kcal/mol, ΔE = +25 ± 1 kcal/mol

---

CP(CO)[CH3:1].O[BH2:2]>>CP(CO)[CH2:1][BH:2]O.[H:3][H:4]
broken C1–H3, B2–H4; formed C1–B2, H3–H4
Ea = 45 ± 1 kcal/mol, ΔE = -1 ± 1 kcal/mol

B[OH:3].C[P:2](C)[CH2:1]O>>B[O:3][P:2](C)C.O[CH3:1]
broken C1–P2, O3–H4; formed C1–H4, P2–O3
Ea = 74 ± 1 kcal/mol, ΔE = -7 ± 1 kcal/mol

B[OH:3].C[P:1](CO)[CH3:2]>>B[O:3][P:1](C)CO.[CH4:2]
broken P1–C2, O3–H4; formed P1–O3, C2–H4
Ea = 75 ± 1 kcal/mol, ΔE = -10 ± 1 kcal/mol

---

CC(=[S:1])[O:2][CH2:3]c1cccc[cH:4]1>>CC([S:1][CH:4]1C=CC=CC1=[CH2:3])=[O:2]
broken O2–C3; formed S1–C4
Ea = 42 ± 1 kcal/mol, ΔE = +17 ± 1 kcal/mol

C[C:1](=S)[O:2][CH2:3]c1ccccc1>>C[CH:1]=S.c1ccc([CH:3]=[O:2])cc1
broken C1–O2, C3–H4; formed C1–H4
Ea = 66 ± 1 kcal/mol, ΔE = +19 ± 1 kcal/mol

---

CC[OH:4].[CH2:1]([OH:2])[SH:3]>>CC[OH:4].[CH2:1]=[S:3].[OH2:2]
broken C1–O2, S3–H5, O4–H6; formed O2–H6, H5–O4
Ea = 21 ± 1 kcal/mol, ΔE = +15 ± 1 kcal/mol

C[CH2:2][OH:3].OC[SH:1]>>C[CH2:2][S:1]CO.[OH2:3]
broken S1–H4, C2–O3; formed S1–C2, H4–O3
Ea = 66 ± 1 kcal/mol, ΔE = -12 ± 1 kcal/mol

---

F[C@]1(Cl)C[C@H:1]2N[C@@H:2]12>>FC1(Cl)C[CH:1]=[NH+][CH-:2]1
broken C1–C2
Ea = 43 ± 2 kcal/mol, ΔE = -1 ± 1 kcal/mol

---

C/[C:2](PO)=[CH:3]/N.ClCC1CN1[SH:1]>>C[C@H:2](PO)[C@@H:3](N)[S:1]N1C[C@H]1CCl
broken S1–H4; formed S1–C3, H4–C2
Ea = 33 ± 1 kcal/mol, ΔE = -21 ± 1 kcal/mol

---

COC([CH2:1][CH2:3][NH2:4])=[S:2]>>COC(=[CH2:1])[SH:2].[CH2:3]=[NH:4]
broken C1–C3, N4–H5; formed S2–H5
Ea = 48 ± 1 kcal/mol, ΔE = +40 ± 1 kcal/mol

CO[C:1](CC[NH2:3])=[S:2]>>CO[C:1]1([SH:2])CC[NH:3]1
broken N3–H4; formed C1–N3, S2–H4
Ea = 49 ± 1 kcal/mol, ΔE = +21 ± 1 kcal/mol

NCC[C:1](=S)[O:2][CH3:3]>>NCC[CH:1]=S.[O:2]=[CH2:3]
broken C1–O2, C3–H4; formed C1–H4
Ea = 82 ± 1 kcal/mol, ΔE = +30 ± 1 kcal/mol

NCC[C:1](=[S:2])[O:3][CH3:4]>>NCC[C:1][SH:2].[O:3]=[CH2:4]
broken C1–O3, C4–H5; formed S2–H5
Ea = 92 ± 1 kcal/mol, ΔE = +75 ± 1 kcal/mol

---

CN(C)C=[CH2:2].COC[OH:1]>>COC[O-:1].C[N+](C)=C[CH3:2]
broken O1–H3; formed H3–C2
Ea = 28 ± 1 kcal/mol, ΔE = +27 ± 1 kcal/mol

CN(C)[CH:3]=[CH2:2].COC[OH:1]>>COC[O:1][CH2:2][CH2:3]N(C)C
broken O1–H4; formed O1–C2, H4–C3
Ea = 67 ± 1 kcal/mol, ΔE = -10 ± 1 kcal/mol

CN(C)[CH:3]=[CH2:2].OCO[CH3:1]>>CN(C)[CH2:3][CH2:2][CH2:1]OCO
broken C1–H4; formed C1–C2, H4–C3
Ea = 73 ± 2 kcal/mol, ΔE = -20 ± 1 kcal/mol

C=[CH:2][N:3](C)C.OCO[CH3:1]>>C=[CH:2][CH2:1]OCO.C[NH:3]C
broken C1–H4, C2–N3; formed C1–C2, H4–N3
Ea = 80 ± 1 kcal/mol, ΔE = +1 ± 1 kcal/mol

CN(C)[CH:4]=[CH2:3].C[O:1][CH2:2]O>>CN(C)[CH:4]([CH2:2]O)[CH2:3][O:1]C
broken O1–C2; formed O1–C3, C2–C4
Ea = 88 ± 2 kcal/mol, ΔE = -13 ± 1 kcal/mol

---

CS(=O)(C1C[OH+:1]1)=[O:2]>>CS(=O)(C1C[O:1]1)=[OH+:2]
broken O1–H3; formed O2–H3
Ea = 3 ± 1 kcal/mol, ΔE = -6 ± 1 kcal/mol

CS(=O)([CH:2]1C[OH+:1]1)=[O:3]>>CS1(=O)=[O+:3][CH:2]1C[OH:1]
broken O1–C2; formed C2–O3
Ea = 29 ± 1 kcal/mol, ΔE = +7 ± 1 kcal/mol

C[S:4](=O)([CH:3]1[CH2:1][OH+:2]1)=[O:5]>>C[S:4](=O)([CH2:1][CH:3]=[O:2])=[OH+:5]
broken C1–O2, O2–H6, C3–S4; formed C1–S4, O5–H6
Ea = 31 ± 1 kcal/mol, ΔE = -34 ± 1 kcal/mol

CS(=O)([CH:1]1C[OH+]1)=[O:2]>>CS(=O)(=[C:1]1C[OH+]1)[OH:2]
broken C1–H3; formed O2–H3
Ea = 61 ± 1 kcal/mol, ΔE = +46 ± 1 kcal/mol